Loss of acetylene: 6 computed examples (gas phase, electronic energies; products apart; closed-shell steps only; ±0.6 kcal/mol)

(reaction energy; kcal/mol)
C=CC(C#CCl)NN(C)C → C#C.CN(C)NC=C=CCl: 29.4
C=CC(C=N)(C=O)SC → C#C.CS/C(C=N)=C\O: 35.8
C#CC1NCN(C)S1 → C#C.CN1CN=CS1: 18.6
C=CC1C=CNC=C1 → C#C.C1=CCNC=C1: 42.5
C#C[C@@H](CC)C[Si@@H](CC)OC → C#C.CC/C=C/[SiH](CC)OC: 26.1
C=CC(C=O)(CN)OC → C#C.CO/C(=C\O)CN: 42.1